Lowest calculated barriers found (gas phase, no zero-point energy; reactants and products apart)

Reactions of COC(=O)/C=C/N(C)C.CS

| product | barrier (kcal/mol) | reaction energy (kcal/mol) |
|---|---|---|
| COC(=O)CC(SC)N(C)C | 30.0 ± 0.8 | -13.9 ± 0.8 |
| COC(=O)C([CH-][NH+](C)C)SC | 41.5 ± 0.8 | 39.5 ± 0.8 |
| CO/C(O)=C/C(CS)N(C)C | 57.4 ± 0.8 | 10.3 ± 0.8 |
| COC(=CC(S)N(C)C)OC | 80.0 ± 2.2 | 24.4 ± 0.8 |
| CN(C)/C=C/C(=O)CS.CO | 80.4 ± 0.8 | 12.2 ± 0.8 |